Calculated reactions (electronic energies, gas phase; products apart; closed-shell steps only; machine-learned potential, ±0.6 kcal/mol)

reactant: CCC[CH:2](N=[CH2:1])[O:3][NH:4]C
product: CCC/[CH:2]=N/[CH3:1].C[N:4]=[O:3]
bonds: broken C2–O3, N4–H5; formed C1–H5
barrier: 43.3 kcal/mol
reaction energy: 18.7 kcal/mol

reactant: CCCC(O[NH:3]C)[N:2]=[CH2:1]
product: CCCC1O[N:3](C)[CH2:1][NH:2]1
bonds: broken N3–H4; formed C1–N3, N2–H4
barrier: 48.0 kcal/mol
reaction energy: -11.9 kcal/mol

reactant: CNO[CH:2](N=[CH2:1])[CH2:3][CH2:4]C
product: CNO/[CH:2]=N/[CH3:1].C[CH:4]=[CH2:3]
bonds: broken C2–C3, C4–H5; formed C1–H5
barrier: 56.1 kcal/mol
reaction energy: 16.6 kcal/mol

reactant: C=NC(CCC)[O:1][NH:2][CH3:3]
product: C=NC(CCC)[OH:1].[NH:2]=[CH2:3]
bonds: broken O1–N2, C3–H4; formed O1–H4
barrier: 59.3 kcal/mol
reaction energy: -17.5 kcal/mol